Calculated reactions, lowest barriers found (electronic energies, gas phase; reactants and products apart; machine-learned potential)

**C=C1CC(C)(C)C(C)NO1**

| product | reaction energy (kJ/mol) | barrier (kJ/mol) |
|---|---|---|
| CC(=N)C(C)(C)CC(C)=O | -183 ± 3 | 149 ± 9 |
| C=C(C)ONC(C)C(=C)C | 65 ± 3 | 267 ± 3 |

**BCC(N)(F)C1(C)CC1**

| product | reaction energy (kJ/mol) | barrier (kJ/mol) |
|---|---|---|
| B/C=C(\N)C1(C)CC1.F | 28 ± 3 | 136 ± 3 |
| BCC(=N)C1(C)CC1.F | 69 ± 3 | 175 ± 3 |
| [BH2-]=CC([NH3+])(F)C1(C)CC1 | 129 ± 3 | 212 ± 3 |
| BCC(=N)F.CC1CC1 | 93 ± 3 | 426 ± 3 |

**C[C@H]1O[C@H](O)S1.O=c1o[nH]cc1O**

| product | reaction energy (kJ/mol) | barrier (kJ/mol) |
|---|---|---|
| CC(S)OC=O.O=C1ON=CC1O | -69 ± 4 | 184 ± 4 |

**Clc1coc(Cl)n1.OC1=CSBO1**

| product | reaction energy (kJ/mol) | barrier (kJ/mol) |
|---|---|---|
| O=C1OBS[C@H]1[C@]1(Cl)NC(Cl)=CO1 | -78 ± 4 | 82 ± 4 |
| O[C@]12OBS[C@H]1[C@]1(Cl)N=C(Cl)[C@H]2O1 | -71 ± 4 | 106 ± 4 |
| O=C1OBS[C@H]1[C@@]1(Cl)COC(Cl)=N1 | -134 ± 4 | 113 ± 4 |
| O=C1OBS[C@H]1[C@@H]1OC(Cl)=N[C@H]1Cl | -132 ± 4 | 135 ± 4 |
| OC1=CSB(C2(Cl)N=C(Cl)CO2)O1 | -79 ± 4 | 155 ± 4 |
| ClC1=NC(Cl)(OC2=CSBO2)OC1 | -25 ± 4 | 174 ± 4 |
| OC1=C([C@H]2O[C@H](Cl)N=C2Cl)SBO1 | -67 ± 4 | 214 ± 4 |

**CS[C@]1(C)CN(C)O[C@H]1Cl**

| product | reaction energy (kJ/mol) | barrier (kJ/mol) |
|---|---|---|
| C=NCC(C)(C=O)SC.Cl | -68 ± 3 | 197 ± 3 |
| C=NC[C@@](C)(SC)[C@@H](O)Cl | -110 ± 3 | 223 ± 3 |
| C/C(=C\Cl)CN(C)O.C=S | 157 ± 3 | 464 ± 3 |

**CSN1CC(Cl)C1**

| product | reaction energy (kJ/mol) | barrier (kJ/mol) |
|---|---|---|
| CSN1CC1CCl | 14 ± 2 | 219 ± 9 |
| C=S.ClC1CNC1 | 85 ± 2 | 229 ± 2 |
| CS/N=C/C(C)Cl | -73 ± 2 | 261 ± 9 |
| CSN1C=CC1.Cl | 95 ± 2 | 273 ± 2 |
| CSN1CCC1Cl | -19 ± 2 | 286 ± 2 |